Computed reactions, easiest found (electronic energies, gas phase; products apart, ions in contact; closed-shell steps only; machine-learned potential)

Reactant: S=N[C@@H]1SCC2=C[C@H]21
Product: S=CC1=CC1/C=N\S
Barrier: 36.1 ± 2.1 kcal/mol
Reaction energy: -15.1 ± 2.1 kcal/mol

Reactant: S=N[C@@H]1SCC2=C[C@H]21
Product: C1SC2=NS[C@@H]3[C@@H]1[C@H]23
Barrier: 76.5 ± 2.1 kcal/mol
Reaction energy: 8.7 ± 2.1 kcal/mol

Reactant: FC1=CCN(S)SC1(F)Br
Product: Br.FC1=C(F)SN(S)C=C1
Barrier: 44.4 ± 0.7 kcal/mol
Reaction energy: 15.2 ± 0.8 kcal/mol

Reactant: FC1=CCN(S)SC1(F)Br
Product: FC1=CCN([S-])[SH+]C1(F)Br
Barrier: 53.6 ± 0.7 kcal/mol
Reaction energy: 53.2 ± 0.7 kcal/mol

Reactant: FC1=CCN(S)SC1(F)Br
Product: F[C@]1(Br)SN2CC[C@]1(F)S2
Barrier: 59.7 ± 2.1 kcal/mol
Reaction energy: -12.3 ± 0.7 kcal/mol

Reactant: FC1=CCN(S)SC1(F)Br
Product: F[C@@]1(Br)SN2CC[C@]1(F)S2
Barrier: 65.0 ± 2.1 kcal/mol
Reaction energy: -11.2 ± 0.7 kcal/mol

Reactant: O=C(F)[C@@H]1[C@H]2NN21
Product: N=C/N=C\C(=O)F
Barrier: 22.2 ± 2.1 kcal/mol
Reaction energy: -49.2 ± 0.5 kcal/mol

Reactant: O=C(F)[C@@H]1[C@H]2NN21
Product: O=C(F)C1[C-]2N[NH+]21
Barrier: 50.4 ± 0.5 kcal/mol
Reaction energy: 41.9 ± 0.5 kcal/mol

Reactant: O=C(F)[C@@H]1[C@H]2NN21
Product: [O-]/C(F)=C1\C2[NH2+]N12
Barrier: 59.5 ± 0.5 kcal/mol
Reaction energy: 49.5 ± 0.5 kcal/mol

Reactant: CN1C[BH2-][NH+](N)C1(C)F
Product: C=C1[NH+](N)[BH2-]C[NH+]1C.[F-]
Barrier: 67.0 ± 0.6 kcal/mol
Reaction energy: 40.5 ± 0.6 kcal/mol

Reactant: CN1C[BH2-][NH+](N)C1(C)F
Product: C.CN1C[BH2-][N+](N)=C1F
Barrier: 87.9 ± 0.6 kcal/mol
Reaction energy: 19.8 ± 0.6 kcal/mol